Easiest reactions found, calculated (gas phase, electronic energies; relative to separate molecules; machine-learned potential, ±4 kJ/mol)

reaction, barrier, reaction energy (kJ/mol)
CCCN=C=S.Cl/C=C1\C=CN1 >> CC/C=N/C(=S)C1C/C(=C\Cl)N1  138  -91
CCCN=C=S.Cl/C=C1\C=CN1 >> CCC/N=C(/S)C1C=N/C1=C/Cl  138  -39